Loss of acetaldehyde: 6 computed examples (electronic energies, gas phase; products apart; closed-shell steps only; ±0.6 kcal/mol)

barrier, reaction energy in kcal/mol
CC(C)N(O)C(C)O | CC(C)NO.CC=O | 43 | 14
C=C(N)COC(C)O | C=C(N)CO.CC=O | 47 | 15
CCOC(C)(N)C=S | CC1(N)CS1.CC=O | 47 | 4
C=C(/C(F)=N\C)C(C)O | C=C=C(F)NC.CC=O | 57 | 39
CC1(C=N)OCCO1 | CC(=O)C=N.CC=O | 82 | 6
C=C(/C(F)=N\C)C(C)O | C=C/C(F)=N\C.CC=O | 89 | 14